Addition, calculated reaction energy and barrier (electronic energies, gas phase; relative to the pair in contact; closed-shell steps only; from a machine-learned potential, ±0.6 kcal/mol)

reaction energy, barrier in kcal/mol
- Brc1ccc[nH]1.C=[NH2+] → NCC1(Br)C=CC=[NH+]1: -8.1, 2.6
- C=[NH2+].ClCc1ccc[nH]1 → NCC1C=CC(CCl)=[NH+]1: -8.8, 2.8
- C=[NH2+].Clc1ccc[nH]1 → NC[NH+]1C=CC=C1Cl: 3.2, 5.0
- C=[NH2+].c1cc[nH]c1 → NC[NH+]1C=CC=C1: 7.7, 10.8
- C#Cc1ccc[nH]1.CC(=O)[O-] → CC(=O)O/C=[C-]\c1ccc[nH]1: 31.4, 36.8
- N#Cc1ccc[nH]1.[C-]#N → N#C[C-]1NC=CC1C#N: 39.5, 48.4
- C=[NH2+].Fc1ccc[nH]1 → NC[N+]1=C(F)C=CC1: -12.8, 49.4
- C[S-].FC(F)(F)c1ccc[nH]1 → [CH2-]SC1C=C(C(F)(F)F)NC1: 53.4, 59.4
- C=[NH2+].c1c[nH]c(-c2cccs2)c1 → C[NH2+]C1C=CN=C1c1cccs1: 7.2, 59.5
- N#Cc1ccc[nH]1.[C-]#N → N#CC1=CC(C#N)[CH-]N1: 58.0, 60.4